Calculated relative energies of isomers, kcal/mol (gas phase, electronic energies; best shapes found; ±0.7 kcal/mol)

| isomer | energy |
|---|---|
| O=C(O)/C=C/C(O)C(F)F | 0.0 |
| OC(O)=C/C=C(\O)C(F)F | 17.9 |
| OC(O)=C/C=C(/O)C(F)F | 21.7 |
| O=C1O[C@H]1C[C@H](O)C(F)F | 27.0 |
| OC(O)=C[C@H]1O[C@H]1C(F)F | 35.0 |

| isomer | energy |
|---|---|
| CC(C)C(=O)/C=C\C(=O)O | 0.0 |
| C=C(C)C(=O)/C=C\C(O)O | 23.9 |
| C=C(C)/C(O)=C/[C@H]1O[C@@H]1O | 41.9 |